Computed reactions, easiest found (gas phase, no zero-point energy; products apart; closed-shell steps only)

Start: C=CCCNC(=O)CN
1. CC1CCN=C(CN)O1; energy change 0.02 ± 0.03 eV, barrier 2.53 ± 0.03 eV
2. NCC1=NCCCCO1; energy change 0.41 ± 0.03 eV, barrier 2.90 ± 0.03 eV
3. C=CCC[NH2+]/C([O-])=C/N; energy change 2.02 ± 0.03 eV, barrier 3.34 ± 0.03 eV
4. C=CCCN=C=O.CN; energy change 0.92 ± 0.03 eV, barrier 4.56 ± 0.03 eV
Start: NC(F)C(=O)NCCl
1. C=NC(=O)C(N)F.Cl; energy change 1.20 ± 0.02 eV, barrier 1.82 ± 0.03 eV
2. F.N=CC(=O)NCCl; energy change 0.77 ± 0.02 eV, barrier 1.98 ± 0.03 eV
3. O[C@@]1(NCCl)N[C@@H]1F; energy change 1.61 ± 0.02 eV, barrier 2.68 ± 0.02 eV
4. N/C(F)=C(\O)NCCl; energy change 1.01 ± 0.02 eV, barrier 3.14 ± 0.02 eV
5. N=C(OCCl)C(N)F; energy change 0.78 ± 0.02 eV, barrier 3.37 ± 0.02 eV
Start: NC(O)C(=O)NCc1ccccc1
1. N.O=CC(=O)NCc1ccccc1; energy change 0.71 ± 0.04 eV, barrier 1.75 ± 0.04 eV
2. N[C@@H](O)C1=NC[C@H]2C=CC=C[C@@H]2O1; energy change 1.76 ± 0.04 eV, barrier 4.13 ± 0.04 eV
Start: NCC(=O)NCc1ccco1
1. C=C1OC=CC1OC(=N)CN; energy change 1.43 ± 0.03 eV, barrier 2.75 ± 0.03 eV
2. N/C=C(/O)NCc1ccco1; energy change 1.10 ± 0.03 eV, barrier 2.92 ± 0.03 eV
3. N/C=C(\[O-])[NH2+]Cc1ccco1; energy change 1.96 ± 0.03 eV, barrier 3.31 ± 0.03 eV
4. C=NC(=O)CN.c1ccoc1; energy change 1.61 ± 0.03 eV, barrier 3.76 ± 0.03 eV
5. CN.O=C=NCc1ccco1; energy change 0.98 ± 0.03 eV, barrier 4.62 ± 0.03 eV
Start: CC(N)C(=O)NCCC(=O)O
1. CC(N)C(=O)OC(=O)CCN; energy change 0.77 ± 0.03 eV, barrier 1.98 ± 0.03 eV
2. C[C@@H](N)[C@]1(O)NCC=C(O)O1; energy change 1.43 ± 0.03 eV, barrier 2.08 ± 0.03 eV
3. CC(N)/C(O)=N\CCC(=O)O; energy change 0.72 ± 0.03 eV, barrier 2.32 ± 0.03 eV
4. C=CC(=O)NCCC(=O)O.N; energy change 0.70 ± 0.03 eV, barrier 3.01 ± 0.03 eV
5. CCNC(=O)C(C)N.O=C=O; energy change -0.23 ± 0.03 eV, barrier 3.43 ± 0.03 eV
6. CCN.O=C=NCCC(=O)O; energy change 0.97 ± 0.03 eV, barrier 3.87 ± 0.03 eV
7. C=NC(=O)C(C)N.CC(=O)O; energy change 1.50 ± 0.03 eV, barrier 4.65 ± 0.03 eV
Start: CNC(=O)C(N)c1ccc(C)cc1
1. CC1=CC/C(=C/N)C=C1.CN=C=O; energy change 2.02 ± 0.04 eV, barrier 3.10 ± 0.04 eV
2. C/N=C1\O[C@@H]2C=C(C)C=C[C@H]2[C@@H]1N; energy change 1.89 ± 0.04 eV, barrier 4.03 ± 0.04 eV
3. CN=C=O.Cc1ccc(CN)cc1; energy change 0.94 ± 0.04 eV, barrier 4.29 ± 0.04 eV
Start: CC(=O)CC(N)C(=O)NCC(=O)O
1. C=C(C)O.N=CC(=O)NCC(=O)O; energy change 1.56 ± 0.04 eV, barrier 2.17 ± 0.04 eV
2. C.NC1CC(=O)N(CC(=O)O)C1=O; energy change -0.16 ± 0.04 eV, barrier 3.78 ± 0.04 eV
3. CC(=O)CCN.O=C=NCC(=O)O; energy change 1.03 ± 0.04 eV, barrier 4.30 ± 0.04 eV
4. CC(C)=O.N=CC(=O)NCC(=O)O; energy change 1.08 ± 0.04 eV, barrier 4.53 ± 0.04 eV
Start: CSC(N)C(=O)NCc1cccs1
1. CS.N=CC(=O)NCc1cccs1; energy change 0.85 ± 0.04 eV, barrier 2.52 ± 0.10 eV
2. CS/C(N)=C(/[O-])[NH2+]Cc1cccs1; energy change 1.46 ± 0.04 eV, barrier 3.14 ± 0.04 eV
3. C.NC(=S)C(=O)NCc1cccs1; energy change -0.25 ± 0.04 eV, barrier 3.40 ± 0.10 eV
4. CSCN.O=C=NCc1cccs1; energy change 0.89 ± 0.04 eV, barrier 3.92 ± 0.04 eV